Easiest reactions found, calculated (gas phase, no zero-point energy; reactants and products apart; from a machine-learned potential, ±0.7 kcal/mol)

reactant: C=Cc1nosc1=O.CBC(C)Cl
product: CB([C@H](C)c1nosc1=O)[C@H](C)Cl
barrier: -0.4 kcal/mol
reaction energy: -35.3 kcal/mol

reactant: NC[C@]1(OC(=S)Cl)C[C@H]1Cl
product: N/C=C1/CC1Cl.O=C(S)Cl
barrier: 47.7 kcal/mol
reaction energy: 10.6 kcal/mol

reactant: NC[C@]1(OC(=S)Cl)C[C@H]1Cl
product: NCC1=CC1Cl.O=C(S)Cl
barrier: 50.0 kcal/mol
reaction energy: 23.6 kcal/mol

reactant: NC[C@]1(OC(=S)Cl)C[C@H]1Cl
product: C/C(Cl)=C(\CN)OC(=S)Cl
barrier: 73.4 kcal/mol
reaction energy: -9.0 kcal/mol

reactant: NC[C@]1(OC(=S)Cl)C[C@H]1Cl
product: Cl.NCC1(OC(=S)Cl)C=C1
barrier: 85.0 kcal/mol
reaction energy: 38.6 kcal/mol